Loss of formaldehyde, calculated (electronic energies, gas phase; products apart; closed-shell steps only; machine-learned potential)

(barrier, reaction energy; kcal/mol)
- C=CC(C)(CN)OC → C/C=C(\C)CN.C=O: 46.6 ± 0.6, 9.9 ± 0.6
- CC1(C)[BH2-][NH+]1CO → BNC(C)C.C=O: 62.2 ± 0.5, -7.1 ± 0.5
- CC(CO)N=C1CNC1 → C=O.CCN=C1CNC1: 95.0 ± 0.6, 22.8 ± 0.6
- COC(P)OC(C)(C)CO → C=O.COC(P)OC(C)C: 99.7 ± 0.7, 23.0 ± 0.7
- CC(CO)N=C1CNC1 → C/C=N/C1CNC1.C=O: 52.6 ± 0.6, 23.2 ± 0.6
- C/C(F)=C(\OCO)C(O)[SiH3] → C/C(F)=C(\O)C(O)[SiH3].C=O: 47.2 ± 0.7, 11.4 ± 0.7
- C#COCSN → C#CSN.C=O: 52.6 ± 0.4, 6.3 ± 0.5
- COCN(C=O)CCS → C=O.CO/C=N\CCS: 88.4 ± 0.7, 34.5 ± 0.6
- C[BH-](Cl)C1=[O+]CC1 → C=C(Cl)BC.C=O: 59.0 ± 2.1, 15.8 ± 0.5
- COCC(C=O)OC → C=O.COC/C=C\O: 60.5 ± 0.3, 13.3 ± 0.3
- COCC(C=O)OC → C=O.CO/C=C\OC: 73.7 ± 0.3, 29.5 ± 0.3
- CCC1OCC/C1=C\OC → C=C1CCOC1CC.C=O: 80.3 ± 2.0, 11.3 ± 0.4